Loss of water, calculated barrier and reaction energy (gas phase, electronic energies; products apart; closed-shell steps only; ±0.7 kcal/mol)

(barrier, reaction energy; kcal/mol)
C=C/C(=C(\C)S)C(N)O | C=C/C(=C\N)C(C)=S.O | 20.1 | 4.3
C=C/C(C)=N\CC(N)(O)O | C=C/C(C)=N\CC(=N)O.O | 52.2 | 10.1
CC(C)(P)CC(C)(O)CS | C/C(=C\C(C)(C)P)CS.O | 69.9 | 14.1
C[C@H](C[C@@H](C)O)C(N)=O | C/C=C/C(C)C(N)=O.O | 75.5 | 15.3